Calculated reactions, lowest barriers found (gas phase, no zero-point energy; reactants and products apart; closed-shell steps only)

# CC(=O)ONC(C)(C)F

| product | barrier (eV) | reaction energy (eV) | kind |
|---|---|---|---|
| CC(=O)ON=C(C)C.F | 2.03 ± 0.03 | 0.44 ± 0.03 | loss of hydrogen fluoride |
| C=C(O)ONC(C)(C)F | 3.31 ± 0.03 | 1.21 ± 0.03 | [1,3] hydrogen shift |
| C.CC(=O)O/N=C(/C)F | 4.55 ± 0.03 | 0.77 ± 0.03 | loss of methane |

---

# NC1CCCNP1S

| product | barrier (eV) | reaction energy (eV) | kind |
|---|---|---|---|
| N=CCCC[NH2+][P-]S | 2.09 ± 0.02 | 1.83 ± 0.02 |  |
| NCCCCNP=S | 2.44 ± 0.03 | 0.07 ± 0.02 |  |
| N=CCCCNPS | 2.85 ± 0.09 | 0.96 ± 0.02 |  |
| N[C-]1CCC[NH2+]P1S | 3.11 ± 0.02 | 2.88 ± 0.02 | hydrogen shift |
| N.SP1C=CCCN1 | 3.16 ± 0.02 | 0.60 ± 0.02 | loss of ammonia |
| [NH3+]C1[CH-]CCNP1S | 3.43 ± 0.03 | 3.31 ± 0.03 | [1,3] hydrogen shift |
| NP(S)C1CCCN1 | 3.52 ± 0.03 | 0.19 ± 0.02 |  |
| N=CCCC(N)PS | 4.04 ± 0.02 | 1.24 ± 0.02 |  |
| CCCNP(S)C=N | 5.07 ± 0.02 | 0.80 ± 0.02 |  |

---

# CC1(S)NCCCO1

| product | barrier (eV) | reaction energy (eV) | kind |
|---|---|---|---|
| CC1=NCCCO1.S | 1.14 ± 0.03 | 0.30 ± 0.02 | loss of hydrogen sulfide |
| CC1([S-])[NH2+]CCCO1 | 1.52 ± 0.02 | 0.71 ± 0.02 | [1,3] hydrogen shift |
| CC(=S)NCCCO | 1.56 ± 0.02 | -0.12 ± 0.03 |  |
| C/C(S)=N/CCCO | 2.48 ± 0.02 | 0.17 ± 0.02 |  |
| C/C(S)=N\CCCO | 2.65 ± 0.03 | 0.37 ± 0.02 |  |

---

# C=C([C-]1C2=C(C)[S+]21)N(C)CF

| product | barrier (eV) | reaction energy (eV) | kind |
|---|---|---|---|
| C=C(C(=S)C#CC)N(C)CF | 0.35 ± 0.09 | -2.83 ± 0.03 |  |

---

# C/C(O)=C(\C)C(N)CO

| product | barrier (eV) | reaction energy (eV) | kind |
|---|---|---|---|
| CC(=O)[C@H](C)[C@@H](N)CO | 1.68 ± 0.03 | -0.41 ± 0.03 |  |
| C/C(=C\N)C(C)O.C=O | 2.26 ± 0.03 | 1.00 ± 0.03 | loss of formaldehyde |
| C/C(O)=C(\C)CN.C=O | 4.30 ± 0.03 | 0.86 ± 0.03 | loss of formaldehyde |

---

# C=C(Cl)CNO.C[C@@H]1[C@H]2C[C@@H]1S2

| product | barrier (eV) | reaction energy (eV) | kind |
|---|---|---|---|
| C=C(Cl)C[NH+]([O-])C1CC(S)C1C | 1.39 ± 0.04 | -1.11 ± 0.04 |  |

---

# O=[N+]([O-])CC1CC1

| product | barrier (eV) | reaction energy (eV) | kind |
|---|---|---|---|
| O=NOCC1CC1 | 2.71 ± 0.02 | 0.11 ± 0.02 | [1,2] shift of a group |
| [O-]/[N+](O)=C\C1CC1 | 2.84 ± 0.02 | 0.53 ± 0.02 | [1,3] hydrogen shift |
| C1ON2CC1CO2 | 2.89 ± 0.02 | -0.05 ± 0.02 |  |
| C=CCCON=O | 2.92 ± 0.02 | -0.11 ± 0.02 |  |

---

# C1NO[C@H]2O[C@@H]12.N=CCC(O)F

| product | barrier (eV) | reaction energy (eV) | kind |
|---|---|---|---|
| O[C@H](F)C/C=N\[C@H]1CNO[C@H]1O | 1.87 ± 0.04 | -1.43 ± 0.04 |  |